Isomers by computed energy, kcal/mol (gas phase, electronic energies; best shapes found; from a machine-learned potential, ±0.6 kcal/mol)

isomer,energy
CC(=[NH2+])CC#N,0
C/C(N)=C\C#[NH+],2
C=C=[N+]=C(C)N,17
CC(=N)CC#[NH+],22
C=C(N)CC#[NH+],28

---

isomer,energy
COC(C)=[NH2+],0
C=C([NH3+])OC,26
C[OH+]C(C)=N,42
C=C(N)[OH+]C,50

---

isomer,energy
COC1=C(F)C(C)(O)CC1,0
CC/C(OC)=C(/F)C(C)=O,3
CO[C@H]1CC[C@]2(C)O[C@]12F,5
CO/C(=C/F)CCC(C)=O,6
CO[C@]12CC[C@](C)(O1)[C@H]2F,6

---

isomer,energy
CC(C)CCBC#N,0
CC1CCBC(=N)C1,7
CC1(C)CCBC1=N,10
CC1(C)[C]NBCC1,22
BC(=N)C(C)(C)C=C,37

---

isomer,energy
C#C/C=C/C(F)=S,0
FC(=S)C=C1C=C1,16
FC(=S)C1=CC=C1,28
FC(=S)[C@H]1C2=C[C@@H]21,48
F[C@@]1(S)[C@@H]2C3=C[C@]321,88

---

isomer,energy
C=C(NCCl)C(C)Cl,0
C/C(=N/CCl)C(C)Cl,2
C[C@H]1C[C@@]1(Cl)NCCl,12
C=C([NH2+]CCl)[C-](C)Cl,60